Calculated relative energies of isomers, kJ/mol (gas phase, no zero-point energy; best shapes found; from a machine-learned potential, ±3 kJ/mol)

CC(=O)Cc1ccc(Cl)o1  0
C/C(O)=C\c1ccc(Cl)o1  31
C=C(O)Cc1ccc(Cl)o1  46
CC1=C[C@@H]2OC(Cl)=C[C@@H]2O1  50
O=C1CC2(C=CC(Cl)O2)C1  71
C=C1CC2=CCC(Cl)(O1)O2  192

---

C=Cc1ccc(CN)o1  0
C=CC(=O)/C=C\C=C/N  47
C=CC1=CC/C(=C/N)O1  56
C=CC1=CCC2(CN2)O1  114
C=C=C1CC=C(CN)O1  145

---

COC(=O)CS(C)(=O)=O  0
CO/C(O)=C/S(C)(=O)=O  64
COC(=O)C=S(C)(=O)O  140
C=S(=O)(O)CC(=O)OC  186
C=S(C)(=O)OC(=O)OC  192
C=S1(=O)CC(O)(OC)O1  279

---

N#Cc1ccco1  0
[C-]#[N+]c1ccco1  97
N#CC=C=CC=O  125
C=C=CC(=O)C#N  128
N#CC1=CC[C]O1  251

---

CC(C)(OC=O)[Si](C)(C)Br  0
CC1(C)OC(Br)O[Si]1(C)C  46
C[SiH](C)C(C)(C)OC(=O)Br  154

---

COC(=O)CC(=O)OCC(C)=O  0
COC(=O)CC(=O)OCCC=O  23
COC(=O)CC(=O)O/C=C\CO  75
COC(=O)CC(=O)OCC1CO1  119
CO/C(O)=C/C(=O)OCC1CO1  155
COC(=O)/C=C(\O)OCC1CO1  156
[CH2-]/[O+]=C\COC(=O)CC(=O)OC  297